Calculated reactions, lowest barriers found (gas phase, no zero-point energy; reactants and products apart; closed-shell steps only; machine-learned potential)

Reactions of CC(=O)N(C)O.N=CCC(F)Br

| product | barrier (kcal/mol) | reaction energy (kcal/mol) |
|---|---|---|
| CC(=O)N(C)O[C@H](N)C[C@H](F)Br | 29.6 ± 0.8 | -19.0 ± 0.8 |
| CC(=O)N(C)O[C@H](N)C[C@@H](F)Br | 42.2 ± 0.8 | -18.7 ± 0.8 |


Reactions of C#C/C=C/NC.CCC(C)=N

| product | barrier (kcal/mol) | reaction energy (kcal/mol) |
|---|---|---|
| CCC(C)(N)C=C=C=CNC | 40.7 ± 0.8 | -8.0 ± 0.8 |


Reactions of CC1=C(Br)C1C.O=N[C@H]1O[C@@H]1Cl

| product | barrier (kcal/mol) | reaction energy (kcal/mol) |
|---|---|---|
| CC1=C(C)C1(Br)ON[C@H]1O[C@@H]1Cl | 19.7 ± 0.9 | -34.2 ± 0.8 |
| C[C@H]1[C@@H](C)[C@]1(Br)O/N=C1/O[C@@H]1Cl | 22.5 ± 0.9 | -43.2 ± 0.8 |


Reactions of CN1C(N)=CCC1(C)Cl

| product | barrier (kcal/mol) | reaction energy (kcal/mol) |
|---|---|---|
| C[NH+]1C([NH-])=CCC1(C)Cl | 60.0 ± 0.6 | 38.1 ± 0.7 |
| CN1C(=N)CCC1(C)Cl | 62.2 ± 0.6 | -14.6 ± 0.6 |
| C/N=C(\N)[C@H]1C[C@]1(C)Cl | 69.1 ± 2.1 | 13.9 ± 0.6 |


Reactions of C#C/C(C#CC)=C(/C)CC

| product | barrier (kcal/mol) | reaction energy (kcal/mol) |
|---|---|---|
| C#CC(=C=CC)C(=C)CC | 50.8 ± 0.4 | 3.9 ± 0.4 |


Reactions of CC(NO)NC#CN=N

| product | barrier (kcal/mol) | reaction energy (kcal/mol) |
|---|---|---|
| CC(N=C=C=NN)NO | 52.4 ± 0.7 | -3.8 ± 0.7 |
| CC(N[O-])[NH+]=C=CN=N | 56.0 ± 2.1 | 27.2 ± 2.1 |
| C=CNO.N=C=CN=N | 56.5 ± 0.6 | 5.0 ± 0.6 |
| CC(NO)NC(=N)C#N | 62.5 ± 0.6 | -72.4 ± 0.6 |
| CC(=N)NC#CN=N.O | 69.5 ± 0.6 | -33.9 ± 0.6 |
| CC(/N=C\[C]N=N)NO | 77.5 ± 0.6 | -6.4 ± 0.6 |